[R]C=CCCl with hydroxide (substitution at carbon): calculated barriers for 9 substituents R (gas phase, no zero-point energy; relative to the pair in contact; products in contact; lowest routes found)

R = 4-(trifluoromethyl)phenyl: FC(F)(F)c1ccc(/C=C/CCl)cc1.[OH-] → OC/C=C/c1ccc(C(F)(F)F)cc1.[Cl-]

| R | barrier (kcal/mol) | reaction energy (kcal/mol) |
|---|---|---|
| 4-(trifluoromethyl)phenyl | 9.3 ± 1.1 | -41.2 ± 1.1 |
| trifluoromethyl | 9.7 ± 0.6 | -38.8 ± 0.7 |
| isopropyl | 7.0 ± 0.6 | -50.8 ± 0.6 |
| isopropenyl | 8.0 ± 0.6 | -48.5 ± 0.6 |
| difluoromethyl | 10.3 ± 0.6 | -38.3 ± 0.6 |
| phenyl | 10.0 ± 0.8 | -46.5 ± 0.8 |
| H | 7.1 ± 0.4 | -50.0 ± 0.4 |
| methoxy | 11.4 ± 0.5 | -35.5 ± 0.5 |
| silyl | 9.1 ± 0.4 | -40.2 ± 0.4 |